Calculated relative energies of isomers, kJ/mol (gas phase, electronic energies; best shapes found; machine-learned potential, ±3 kJ/mol)

| isomer | energy |
|---|---|
| CCC(=O)[C@@]1(F)C[C@H]1C | 0 |
| COC1=C(F)C(C)CC1 | 12 |
| C=C(OC)/C(=C\C)CF | 69 |
| C=CC/C(F)=C(/C)OC | 89 |
| C=C(OC)[C@@]1(F)C[C@H]1C | 100 |
| CO[C@]1(C)[C@]2(C)C[C@@]21F | 189 |

| isomer | energy |
|---|---|
| CCC(=N)C(S)OC | 0 |
| CC/C(N)=C(/S)OC | 4 |
| CCC(=[NH2+])C([S-])OC | 58 |
| CC/C(N)=C(/[S-])[OH+]C | 155 |